Lowest calculated barriers found (electronic energies, gas phase; products apart; closed-shell steps only; machine-learned potential, ±1.4 kJ/mol)

**C=C(O)C(C)CCC**

| product | barrier (kJ/mol) | reaction energy (kJ/mol) |
|---|---|---|
| CCCC(C)C(C)=O | 238 | -47 |
| C/C=C(\C)O.C=CC | 257 | +100 |
| C=C=O.CCCCC | 379 | +74 |